[R]C(N)(O)CCF (loss of water): computed barriers against R (electronic energies, gas phase; products apart; closed-shell steps only; lowest routes found; ±3 kJ/mol)

R = difluoromethyl: NC(O)(CCF)C(F)F → N=C(CCF)C(F)F.O

| R | barrier relative to R = H (kJ/mol) | reaction energy (kJ/mol) |
|---|---|---|
| aminomethyl | -19 | 69 |
| oxiranyl | -5 | 56 |
| H | 0 | 57 |
| chloromethyl | 0 | 52 |
| 2-thienyl | 1 | 45 |
| difluoromethyl | 12 | 65 |
| chloro | 19 | 56 |
| methylsulfonyl | 21 | 61 |
(R = H: 240 kJ/mol)